Calculated reactions (gas phase, electronic energies; relative to separate molecules; machine-learned potential, ±0.8 kcal/mol)

{"reactant": "FC1=NOCN1.O=C/N=C\\CCl", "reactions_kcal_mol": [{"product": "O/C=N\\C(CCl)N1CON=C1F", "barrier": 8.6, "type": "addition"}]}